[1,3] shift of a group: 15 computed examples (gas phase, electronic energies; closed-shell steps only; machine-learned potential, ±0.6 kcal/mol)

(reaction energy; kcal/mol)
CC(Cl)(NS)C(Cl)=C=O → C/C(NS)=C(\Cl)C(=O)Cl: -20.4
C[BH2-]N(C#[S+])CB(O)O → BN(CB(O)O)C(C)=S: -30.0
CNOC1=CCC1(C)C → CNC1CC(C)(C)C1=O: -49.3
O=C/C(=C(/F)Cl)C1CS1 → O=CC1=CCSC1(F)Cl: -18.3
O=C=C1SCCCC1F → O=C(F)C1=CCCCS1: -20.8
COC(=S)N(C=O)CO → COC(=S)/N=C/OCO: +15.9
C=C(O)OC(F)C#CC → C=C(O)OC=C=C(C)F: +4.5
C=C(O/C(C)=C\OC)S[SiH3] → CO/C=C(/C)CC(=O)S[SiH3]: -29.7
S=C=NC1CN1 → S=C1CNC=N1: -22.9
CC(Cl)(NS)C(Cl)=C=O → CC(=O)/C(Cl)=C(\Cl)NS: -6.5
C#C[C@@H]1O[C@@]1(C)Br → CC1(Br)C=C=CO1: +19.2
COCC(=O)CC(C)N → C=C(COC)OC(C)N: +14.7
C=C1COC(=O)N1C → C=C1COC(OC)=N1: +23.9
COC(C)=C=C(Br)C(C)O → CO/C(C)=C(C)/C(Br)=C/O: -13.6
CS/C(=C\O)N(C)CO → CS/C(=N\CO)C(C)O: -10.8